Calculated reactions (gas phase, electronic energies; machine-learned potential, ±0.03 eV)

**NC1=C(Br)SC(=C=O)NC1**

| product | barrier (eV) |
|---|---|
| C=C(N)C(=S)Br.N=C=C=O | 2.04 |
| NC(CN=C=C=O)C(=S)Br | 3.02 |
| N=C1CN[C@]2(C=O)S[C@]12Br | 3.16 |
| N=C(CNC=C=O)C(=S)Br | 3.27 |